Partners for C#CCO: lowest computed barriers found (electronic energies, gas phase; reactants and products apart; closed-shell steps only)

barrier and reaction energy in kcal/mol
methylenetrimethylphosphorane → C#CCOP(C)(C)(C)C   -3.5 ± 0.6   -22.6 ± 0.6
methylborane → C=C(BC)CO   -2.5 ± 0.4   -51.3 ± 0.4
nitrone → CN1CC=C(CO)O1   8.3 ± 0.6   -49.1 ± 0.6
methyl azide → Cn1nncc1CO   17.2 ± 0.6   -71.8 ± 0.6
1,3-butadiene → OCC1=CCC=CC1   22.5 ± 0.3   -61.4 ± 0.3
hydroxyborane → C#CCOBO.[H][H]   22.6 ± 0.4   -28.7 ± 0.4
2-methoxybutadiene → COC1=CCC(CO)=CC1   27.0 ± 0.4   -61.8 ± 0.4
1-methoxybutadiene → COC1C=CCC(CO)=C1   27.9 ± 0.4   -57.8 ± 0.4
acetic acid → C=C(CO)OC(C)=O   29.6 ± 0.3   -29.8 ± 0.3
imidazole → OCC1=C[C@H]2N=C[C@@H]1N2   29.8 ± 0.6   -8.9 ± 0.6
hydrogen bromide → C=C(Br)CO   30.5 ± 0.4   -34.3 ± 0.4
hydrogen cyanide → N=CC=C=CO   32.9 ± 0.5   -14.9 ± 0.4
hydroxylamine → NO/C=C/CO   47.6 ± 0.4   -31.4 ± 0.4
water → C=C(O)CO   50.6 ± 0.2   -33.0 ± 0.2